Isomers by computed energy, kcal/mol (gas phase, no zero-point energy; best shapes found; from a machine-learned potential, ±0.5 kcal/mol)

CC1=C(F)CS1  0
C=CC1(F)CS1  1
C=C=C(F)CS  19
FCC#CCS  20